Lowest calculated barriers found (gas phase, no zero-point energy; relative to separate molecules; closed-shell steps only; ±0.6 kcal/mol)

From COC1=C[N+](Cl)([BH2-]N=C=O)O1

| product | barrier (kcal/mol) | reaction energy (kcal/mol) | kind |
|---|---|---|---|
| COC(=O)/C=[N+](/Cl)[BH2-]N=C=O | 8 | -72 | ring opening |

From C1CC2=C(C2)N1.COC1CP1F

| product | barrier (kcal/mol) | reaction energy (kcal/mol) | kind |
|---|---|---|---|
| C=C1NCCC1=P1(F)CC1OC | 10 | -45 |  |

From CPN1CCC(=O)C1

| product | barrier (kcal/mol) | reaction energy (kcal/mol) | kind |
|---|---|---|---|
| C=C(O)CC/N=P/C | 57 | +17 |  |
| CP[NH+]1CC=C([O-])C1 | 62 | +44 | hydrogen shift |
| CPN1CC=C(O)C1 | 83 | +13 | [1,3] hydrogen shift |
| CPN(C)CC=C=O | 89 | +23 |  |